Easiest reactions found, calculated (gas phase, no zero-point energy; reactants and products apart; closed-shell steps only)

reaction, barrier, reaction energy (kcal/mol)
CC(O)/C(Cl)=C/CC=N>>C#N.C=C[C@H](Cl)[C@@H](C)O  46.4 ± 0.6  +9.1 ± 0.6
CC(O)/C(Cl)=C/CC=N>>CC(=O)C(Cl)CCC=N  71.3 ± 0.6  -13.0 ± 0.6
CC(O)/C(Cl)=C/CC=N>>C=C/C(Cl)=C/CC=N.O  72.8 ± 0.6  +11.7 ± 0.6
CC(O)/C(Cl)=C/CC=N>>C[C@H]1O[C@]1(Cl)CCC=N  73.7 ± 0.6  +7.2 ± 0.6
CC(O)/C(Cl)=C/CC=N>>C[C@H](O)[C@]1(Cl)CCC=N1  87.8 ± 0.6  -19.2 ± 0.6
CC(O)/C(Cl)=C/CC=N>>C[C@H](O)[C@@]1(Cl)CCC=N1  88.2 ± 0.6  -19.0 ± 0.6
CC(O)/C(Cl)=C/CC=N>>CC=O.N=CC/C=C\Cl  89.5 ± 0.6  +16.4 ± 0.6
CC(O)/C(Cl)=C/CC=N>>C[C@H](O)[C@H](Cl)[C@H]1CC=N1  93.4 ± 0.6  +5.8 ± 0.6
CC(O)/C(Cl)=C/CC=N>>C#N.C/C=C(\Cl)C(C)O  96.5 ± 0.7  +7.5 ± 0.6
CC(C=O)SCl.[SiH3][SiH]1C=C1>>CC(CO[Si]1([SiH3])C=C1)SCl  22.5 ± 0.7  -47.6 ± 0.7
CC(C=O)SCl.[SiH3][SiH]1C=C1>>C[C@H](SCl)[C@@H]1[CH-]C=[Si]([SiH3])[OH+]1  39.4 ± 0.7  -25.1 ± 0.7
CC(C=O)SCl.[SiH3][SiH]1C=C1>>CC(C/[O+]=C\C=[Si-]\[SiH3])SCl  41.4 ± 0.7  -8.2 ± 0.7
BCP(C)C/C=C(\N)O>>BCP(C)CC=C=O.N  39.4 ± 0.6  +16.6 ± 0.6
BCP(C)C/C=C(\N)O>>BCP(C)CCC(N)=O  42.1 ± 0.6  -21.6 ± 0.6
BCP(C)C/C=C(\N)O>>BCP(C)CC=C=N.O  65.0 ± 0.6  +24.9 ± 0.6
C=C1OC(C)S/C1=C/F>>C=CS/C(=C/F)C(C)=O  57.1 ± 0.7  +3.3 ± 0.6
C=C1OC(C)S/C1=C/F>>C[C@H]1OC2=C(S1)[C@@H](F)C2  58.4 ± 0.6  +17.4 ± 0.6
C=C1OC(C)S/C1=C/F>>C=COC(=C)C(=S)CF  64.0 ± 0.6  +20.7 ± 0.6
C=C1OC(C)S/C1=C/F>>C=CS/C(=C/F)C(=C)O  70.4 ± 0.6  +13.8 ± 0.6
C=C1OC(C)S/C1=C/F>>C=C=C(CF)SC(C)=O  72.9 ± 0.7  +7.3 ± 0.6
C=C1OC(C)S/C1=C/F>>C=C=C1SC1F.CC=O  74.8 ± 2.1  +48.2 ± 0.7
C=C/C(Cl)=C(/C)CF>>C/C=C(Cl)\C(C)=C/F  40.1 ± 0.6  -1.0 ± 0.6
C=C/C(Cl)=C(/C)CF>>CC1(CF)CC=C1Cl  41.6 ± 0.6  +5.4 ± 0.6
C=C/C(Cl)=C(/C)CF>>C=C(C)/C(Cl)=C\CF  53.1 ± 0.6  +1.1 ± 0.6
C=C/C(Cl)=C(/C)CF>>C=C=C(Cl)C(=C)C.F  66.0 ± 0.6  +23.2 ± 0.6
C=C/C(Cl)=C(/C)CF>>C=C(CF)/C(Cl)=C\C  73.0 ± 0.6  +1.6 ± 0.6
C=C/C(Cl)=C(/C)CF>>C=C(CF)/C(Cl)=C/C  85.1 ± 0.6  -1.2 ± 0.6
CCN=S.O=C1CC2SN12>>CCNSOC1=CC2SN12  26.8 ± 2.1  +0.1 ± 2.1
CCN=S.O=C1CC2SN12>>C/C=N/SO[C@H]1C[C@@H]2SN12  35.2 ± 2.1  -15.6 ± 2.1
CCN=S.O=C1CC2SN12>>C/C=N\SO[C@H]1C[C@H]2SN21  35.7 ± 2.1  -11.5 ± 2.1
C[C@]1(O)CO[C@H](F)O1>>CC(=O)CO.O=CF  45.0 ± 0.6  +12.6 ± 0.6
C[C@]1(O)CO[C@H](F)O1>>CC(=O)COC(O)F  45.2 ± 0.6  +4.6 ± 0.6
C[C@]1(O)CO[C@H](F)O1>>C=C(O)COC(O)F  58.8 ± 0.6  +17.0 ± 0.6
C[C@]1(O)CO[C@H](F)O1>>CC(O)(F)COC=O  70.2 ± 0.6  -4.8 ± 0.6
C[C@]1(O)CO[C@H](F)O1>>C=C1COC(F)O1.O  72.1 ± 0.6  +21.4 ± 0.6
C[C@]1(O)CO[C@H](F)O1>>CC1=COC(F)O1.O  74.1 ± 0.6  +19.9 ± 0.6
C[C@]1(O)CO[C@H](F)O1>>CC(O)(CF)OC=O  77.2 ± 0.6  -1.0 ± 0.6
C[C@]1(O)CO[C@H](F)O1>>C.O=C1COC(F)O1  87.8 ± 0.6  +4.0 ± 0.6
C[C@]1(O)CO[C@H](F)O1>>COC(F)OC(C)=O  87.8 ± 0.6  +0.3 ± 0.6
CC(=N)C1=NC(O)C1>>C=C(/N=C/O)C(C)=N  27.8 ± 0.6  -11.4 ± 0.6
CC(=N)C1=NC(O)C1>>C=C(/N=C\O)C(C)=N  41.7 ± 0.6  -13.3 ± 0.6
CC(=N)C1=NC(O)C1>>CC(=N)C(=N)CC=O  57.0 ± 0.6  -14.6 ± 0.6
CC(=N)C1=NC(O)C1>>C=C(N)C1=NC(O)C1  70.5 ± 0.6  +0.6 ± 0.6